Calculated reaction energies (gas phase, electronic energies; reactants and products apart; from a machine-learned potential, ±0.6 kcal/mol)

reaction, reaction energy (kcal/mol)
CC1=C(Cl)N=C(F)C1>>CC1C=C(F)N=C1Cl  4
CC1=C(Cl)N=C(F)C1>>CC1=CC(F)N=C1Cl  3
CC1=C(Cl)N=C(F)C1>>C=C1CC(F)N=C1Cl  2
CC[C@]1(CO)N[C@@H]1C>>C[CH-]/[NH+]=C(/CC)CO  24
CC[C@]1(CO)N[C@@H]1C>>CC/C(=C\O)C(C)N  -12
C[SiH2]C=C=N.ClC1(Cl)CO1>>C[SiH2]OC(Cl)(Cl)CC=C=N  -60
C[SiH2]C=C=N.ClC1(Cl)CO1>>C[SiH](C=C=N)OC(C)(Cl)Cl  -78
C=NC1=CN1N1CC1C>>C=NC1=NC1.CC1=NC1  -20
C=NC1=CN1N1CC1C>>C=NC1=NC1.CC1C=N1  -15
C=NC1=CN1N1CC1C>>CC1CN1C/N=C1C=N/1  -38
C=NC1=CN1N1CC1C>>C=NC1=NC1C/N=C/C  -63
C=NC1=CN1N1CC1C>>C=CCNN1C=C1N=C  -4